Easiest calculated reactions found for FC(F)(F)c1ccccn1, by partner (gas phase, electronic energies; relative to the pair in contact; products in contact; closed-shell steps only; machine-learned potential, ±0.8 kcal/mol)

- methaniminium → C=N.FC(F)(F)c1cccc[nH+]1 (barrier 1.6 kcal/mol, reaction energy +0.4 kcal/mol)
- methoxide → CO.FC(F)(F)c1c[c-]ccn1 (barrier 3.0 kcal/mol, reaction energy +1.7 kcal/mol)
- acetaldehyde enolate → C=COC1C=C[N-]C(C(F)(F)F)=C1 (barrier 13.7 kcal/mol, reaction energy +13.3 kcal/mol)
- cyanomethanide → CC#N.FC(F)(F)C1=C=CC=C[N-]1 (barrier 15.0 kcal/mol, reaction energy +8.4 kcal/mol)
- chloride → FC(F)=C1N=CC=CC1Cl.[F-] (barrier 75.3 kcal/mol, reaction energy +70.2 kcal/mol)
- bromide → Brc1ccccn1.F[C-](F)F (barrier 83.2 kcal/mol, reaction energy +69.0 kcal/mol)